Calculated start, saddle point and product (gas phase, no zero-point energy; machine-learned potential, ±0.7 kcal/mol)

CCC1(OC)NOCCO1 → CCC1=NOCCO1.CO (loss of methanol)

23
reactant, positions in Å
C -2.06 -0.41 -1.59
C -0.59 -0.77 -1.41
C -0.01 -0.19 -0.14
O 1.30 -0.68 0.13
C 2.23 -0.63 -0.93
N 0.00 1.29 -0.24
O -0.53 1.90 0.93
C 0.07 1.33 2.08
C -0.38 -0.13 2.19
O -0.80 -0.60 0.91
H -2.43 -0.79 -2.54
H -2.18 0.67 -1.58
H -2.66 -0.83 -0.79
H -0.45 -1.85 -1.39
H -0.02 -0.37 -2.25
H 2.31 0.36 -1.38
H 3.20 -0.90 -0.51
H 1.98 -1.35 -1.72
H 0.98 1.59 -0.25
H 1.15 1.42 2.00
H -0.28 1.92 2.93
H 0.43 -0.75 2.58
H -1.25 -0.22 2.82

23
transition state, 39.1 kcal/mol above the reactant
C -2.21 -0.77 -1.69
C -0.72 -0.58 -1.37
C -0.55 0.07 -0.05
O 1.66 0.30 -0.33
C 2.68 -0.29 -1.07
N -0.38 1.40 0.01
O -0.42 1.96 1.30
C 0.24 1.08 2.21
C -0.61 -0.16 2.31
O -0.89 -0.66 0.98
H -2.32 -1.24 -2.66
H -2.73 0.19 -1.71
H -2.69 -1.41 -0.95
H -0.20 -1.53 -1.35
H -0.24 0.06 -2.11
H 3.14 0.41 -1.77
H 3.48 -0.69 -0.43
H 2.30 -1.13 -1.67
H 0.63 1.45 -0.41
H 1.24 0.85 1.84
H 0.28 1.60 3.17
H -0.11 -0.97 2.83
H -1.57 0.05 2.77

23
product, -7.6 kcal/mol relative to the reactant
C -2.38 -1.41 -1.77
C -0.92 -1.07 -1.50
C -0.74 -0.36 -0.20
O 2.73 1.54 0.50
C 3.13 1.32 -0.84
N -0.30 0.84 -0.21
O -0.13 1.47 1.05
C 0.09 0.53 2.10
C -1.06 -0.45 2.12
O -1.10 -1.11 0.86
H -2.49 -1.91 -2.73
H -2.99 -0.51 -1.79
H -2.77 -2.07 -1.00
H -0.32 -1.98 -1.48
H -0.52 -0.42 -2.28
H 3.12 2.24 -1.43
H 4.15 0.95 -0.81
H 2.50 0.58 -1.34
H 1.80 1.81 0.49
H 1.04 0.02 1.94
H 0.13 1.11 3.02
H -0.93 -1.22 2.87
H -2.00 0.07 2.28

Bond lengths, start to saddle to product (Å; atoms in order): C3–O4 1.42, 2.24, 4.02; N6–H19 1.02, 1.09, 2.42; O4–H19 2.32, 1.54, 0.96


O=C1COC2=C(N=C=C2)O1 → [O-]C1=COC2C=C=[N+]=C2O1 (hydrogen shift)

13
reactant, positions in Å
O 2.58 1.53 0.33
C 1.59 0.91 0.12
C 1.49 -0.58 0.41
O 0.19 -1.08 0.71
C -0.77 -0.54 -0.04
C -0.60 0.77 -0.66
N -1.72 1.27 -1.14
C -2.57 0.45 -0.48
C -2.10 -0.85 -0.15
O 0.52 1.52 -0.49
H 1.89 -1.10 -0.46
H 2.12 -0.78 1.27
H -2.65 -1.68 0.27

13
transition state, 57.1 kcal/mol above the reactant
O 2.77 1.41 0.16
C 1.68 0.92 0.19
C 1.34 -0.45 0.62
O 0.09 -0.60 1.25
C -0.52 -0.51 -0.03
C -0.52 0.91 -0.49
N -1.62 1.28 -1.05
C -2.41 0.17 -0.71
C -1.89 -0.99 -0.32
O 0.59 1.64 -0.30
H 0.65 -0.91 -0.57
H 2.14 -1.10 0.97
H -2.32 -1.93 -0.03

13
product, 14.4 kcal/mol relative to the reactant
O 2.82 1.48 0.22
C 1.75 0.93 0.20
C 1.45 -0.25 0.96
O 0.31 -0.95 0.89
C -0.44 -0.67 -0.29
C -0.43 0.82 -0.58
N -1.58 1.33 -0.81
C -2.45 0.25 -0.62
C -1.93 -0.92 -0.23
O 0.72 1.49 -0.57
H 0.01 -1.22 -1.12
H 2.15 -0.58 1.71
H -2.40 -1.87 -0.05

Changing bonds at start, saddle and product (Å; atoms numbered as listed): C3–H11 1.09, 1.46, 2.71; C5–H11 2.75, 1.35, 1.10


CC/C(CS)=C(\C)Cl → CC[C@@]1([C@@H](C)Cl)CS1

19
reactant, positions in Å
C 0.03 0.97 -1.97
C 0.34 -0.27 -1.14
C -0.28 -0.20 0.23
C -1.70 -0.68 0.32
S -1.80 -2.49 0.47
C 0.39 0.24 1.30
C 1.78 0.76 1.36
Cl -0.38 0.24 2.88
H 0.46 1.86 -1.52
H -1.05 1.13 -2.05
H 0.42 0.87 -2.98
H -0.05 -1.16 -1.63
H 1.42 -0.41 -1.07
H -2.24 -0.22 1.14
H -2.23 -0.45 -0.61
H -1.20 -2.56 1.66
H 2.39 0.13 2.01
H 1.79 1.77 1.78
H 2.24 0.79 0.37

19
transition state, 58.0 kcal/mol above the reactant
C 0.12 1.37 -1.65
C 0.09 -0.11 -1.25
C -0.51 -0.23 0.11
C -1.88 -0.74 0.26
S -1.32 -2.49 0.48
C 0.26 -0.15 1.29
C 1.74 0.13 1.32
Cl -0.55 0.44 2.75
H 0.73 1.95 -0.96
H -0.88 1.79 -1.65
H 0.54 1.48 -2.65
H -0.50 -0.69 -1.95
H 1.10 -0.51 -1.26
H -2.42 -0.37 1.12
H -2.46 -0.68 -0.66
H -0.06 -1.46 1.30
H 2.16 -0.23 2.25
H 1.94 1.20 1.25
H 2.24 -0.38 0.50

19
product, -2.9 kcal/mol relative to the reactant
C -0.17 1.67 -1.20
C 0.00 0.16 -1.26
C -0.43 -0.58 -0.01
C -1.85 -0.94 0.13
S -0.79 -2.36 -0.27
C 0.32 -0.36 1.29
C 1.83 -0.38 1.14
Cl -0.19 1.19 2.06
H 0.49 2.13 -0.46
H -1.19 1.94 -0.94
H 0.06 2.11 -2.17
H -0.59 -0.25 -2.08
H 1.04 -0.09 -1.48
H -2.28 -0.96 1.13
H -2.53 -0.64 -0.65
H -0.00 -1.13 2.00
H 2.30 -0.28 2.12
H 2.17 0.44 0.51
H 2.13 -1.33 0.69

Changing bonds at start, saddle and product (Å; atoms numbered as listed): S5–H16 1.34, 1.82, 2.70; C3–S5 2.76, 2.44, 1.83; C6–H16 3.23, 1.34, 1.09